Lowest calculated barriers found (gas phase, electronic energies; reactants and products apart; closed-shell steps only; machine-learned potential)

Start: C/C(F)=C(/O)Cl.C[C@@H]1O[C@@H]2O[C@@H]21

| product | barrier (kJ/mol) | reaction energy (kJ/mol) |
|---|---|---|
| C/C(F)=C(\Cl)O[C@H]1O[C@@H](C)[C@H]1O | 73 ± 4 | -153 ± 4 |

Start: C#CN(C#C)NC

| product | barrier (kJ/mol) | reaction energy (kJ/mol) |
|---|---|---|
| C#CN=C=C.C=N | 142 ± 2 | -88 ± 2 |
| C#C/[N+]([C-]=C)=N/C | 274 ± 2 | 70 ± 2 |

Start: CS.O=C=CCC1CO1

| product | barrier (kJ/mol) | reaction energy (kJ/mol) |
|---|---|---|
| CS/C(O)=C/CC1CO1 | 125 ± 3 | -81 ± 3 |
| CSC(=O)CCC1CO1 | 127 ± 3 | -156 ± 3 |
| CS[C@@H](C=O)C[C@H]1CO1 | 178 ± 9 | -103 ± 3 |
| CS.OC#CCC1CO1 | 271 ± 3 | 126 ± 3 |
| O=C(CS)CCC1CO1 | 284 ± 3 | -123 ± 3 |

Start: NO.O=C=CCc1ccc(Cl)cc1

| product | barrier (kJ/mol) | reaction energy (kJ/mol) |
|---|---|---|
| O=C(CCc1ccc(Cl)cc1)NO | 163 ± 4 | -174 ± 4 |
| NOC(=O)CCc1ccc(Cl)cc1 | 175 ± 4 | -169 ± 4 |

Start: C[C@@H](CN)[C@H](C)N(C)S

| product | barrier (kJ/mol) | reaction energy (kJ/mol) |
|---|---|---|
| C/C=C(/C)CN.CNS | 323 ± 3 | 80 ± 3 |
| C=CC(C)CN.CNS | 323 ± 3 | 86 ± 3 |
| C=N.CCC(C)N(C)S | 447 ± 3 | 93 ± 3 |

Start: C[Si](C)(C)CC(S)=C=O

| product | barrier (kJ/mol) | reaction energy (kJ/mol) |
|---|---|---|
| C[Si](C)(C)CC1SC1=O | 178 ± 3 | -21 ± 3 |
| C[Si](C)(C)CC([S-])=C=[OH+] | 217 ± 9 | 171 ± 3 |
| CC(=O)C1(S)C[Si]1(C)C | 219 ± 3 | 18 ± 3 |
| C[Si](C)(C)CC(=S)C=O | 220 ± 9 | -35 ± 3 |
| C=C(S)C(=O)[Si](C)(C)C | 238 ± 3 | -9 ± 3 |
| C=C1SC1=O.C[SiH](C)C | 257 ± 3 | 146 ± 3 |
| CC(=C=O)S[Si](C)(C)C | 288 ± 3 | -76 ± 3 |

Start: CC(C)C(=O)C(=O)[SiH3]

| product | barrier (kJ/mol) | reaction energy (kJ/mol) |
|---|---|---|
| CC(C)C(=O)C1O[SiH2]1 | 217 ± 2 | -31 ± 2 |
| CC(C)C1(C=O)O[SiH2]1 | 233 ± 2 | -19 ± 2 |
| CC(C)=C1OC1(O)[SiH3] | 241 ± 2 | 130 ± 2 |
| CC(C)C(=O)C(O)=[SiH2] | 265 ± 2 | 64 ± 2 |
| CC(C)=C(O)C(=O)[SiH3] | 310 ± 2 | 13 ± 2 |

Start: CC(=C=O)C(C)C.S

| product | barrier (kJ/mol) | reaction energy (kJ/mol) |
|---|---|---|
| CC(C)C(C)C(=O)S | 136 ± 2 | -134 ± 2 |
| C/C(=C(\O)S)C(C)C | 168 ± 2 | -42 ± 2 |

Start: CC(=C=O)C(N)=O.NN

| product | barrier (kJ/mol) | reaction energy (kJ/mol) |
|---|---|---|
| C/C(C(=O)[NH2+]N)=C(\N)[O-] | 3 ± 3 | -86 ± 3 |

Start: C=C=CC#CS

| product | barrier (kJ/mol) | reaction energy (kJ/mol) |
|---|---|---|
| CC1=CC1=C=S | 161 ± 2 | 44 ± 2 |
| C=C=CC=C=S | 177 ± 2 | -59 ± 2 |

Start: C1NC12OS2.C=CCNCl

| product | barrier (kJ/mol) | reaction energy (kJ/mol) |
|---|---|---|
| ClNCCCN1CC12OS2 | 240 ± 3 | -95 ± 3 |

Start: O=C(Cl)C(=O)C1CC1

| product | barrier (kJ/mol) | reaction energy (kJ/mol) |
|---|---|---|
| O=C(Cl)C1CC1.[C-]#[O+] | 146 ± 2 | -8 ± 2 |
| C=C/C=C(\O)C(=O)Cl | 264 ± 9 | -25 ± 2 |
| O=C(Cl)[C@@]1(O)[C@@H]2C[C@@H]21 | 307 ± 2 | 115 ± 3 |
| O=C(Cl)C(O)=C1CC1 | 325 ± 2 | 64 ± 2 |
| O=C=CCCCl.[C-]#[O+] | 340 ± 2 | 21 ± 2 |
| O=C1[C@@H]2CCO[C@]12Cl | 406 ± 2 | 137 ± 2 |